[1,3] shift of a group: 15 computed examples (electronic energies, gas phase; closed-shell steps only)

(barrier, reaction energy; kcal/mol)
COCN(C)/C=C/CC#N → C/N=C/C(CC#N)COC: 83.5 ± 2.1, -3.5 ± 0.7
COCCN(C)/C=C/C#N → COCC/N=C/C(C)C#N: 77.4 ± 2.1, -1.9 ± 0.7
CC(=O)O/C=C/N(C)C → CC(=O)C(C=O)N(C)C: 60.9 ± 0.7, 6.2 ± 0.6
CC1=CCCC1(Cl)[SiH2]N → CC1=C(Cl)CCC1[SiH2]N: 54.9 ± 0.6, 0.0 ± 0.6
CC1=CC(C)(F)OC1=O → C/C(F)=C/C1(C)OC1=O: 68.9 ± 0.7, 41.9 ± 0.6
CC(=C=S)[C@@H]1C[C@@H]1C → CC1=CCC(C)C1=S: 49.2 ± 0.6, -37.2 ± 0.6
S=C1OC1C#CCl → O=C1SC1C#CCl: 13.6 ± 0.5, -18.3 ± 0.5
CC(=C=O)C1(C)CS1 → CC1=C(C)C(=O)CS1: 55.1 ± 0.6, -31.9 ± 0.6
CC1=CSC(O)CC1 → C[C@@]1(C=S)CC[C@H]1O: 56.8 ± 0.6, 23.8 ± 0.6
C#C[C@@](O)(Br)[C@H](C)SC → CSC(C)C(O)=C=CBr: 35.2 ± 0.7, -2.3 ± 0.6
C/C=C(\Cl)C(Cl)=C=O → CC=C=C(Cl)C(=O)Cl: 35.7 ± 0.6, -0.1 ± 0.6
C1OC2=C1C[SiH2]O2 → O=C1OCC12C[SiH2]2: 36.3 ± 0.5, 5.3 ± 0.5
CC(=O)O/C=C/N(C)C[SiH3] → CC(=O)C(C=O)N(C)C[SiH3]: 64.0 ± 2.1, 5.7 ± 0.7
C#CC1C(=S)/C1=N/C → C#C/C=C1\S\C1=N/C: 7.1 ± 0.6, -24.5 ± 0.6
C=NO/C(=N\C(C)C)OC → C=NOC(=O)N(C)C(C)C: 57.4 ± 0.7, -22.8 ± 0.7